Calculated reactions, lowest barriers found (gas phase, electronic energies; relative to separate molecules; ±0.8 kcal/mol)

# O=C=CC1CCC1.c1c[nH]cn1
→ O=C(CC1CCC1)C1C=NC=N1: activation energy 40 kcal/mol; ΔE = -12 kcal/mol  (addition)